Isomers by computed energy, kcal/mol (gas phase, electronic energies; best shapes found; from a machine-learned potential)

isomer,energy
COCC(=S)N=N,0
COCC1=NNS1,1 ± 1
COC[C-]1[NH+]2N=S12,13 ± 1
CO/C=C(/[NH-])[S+]=N,17 ± 2

isomer,energy
C=CC(=C)B(S)C#CF,0
FC#CB(S)[C@]12C[C@H]1C2,17 ± 1
F/C=C1\B(S)C12C=CC2,17 ± 1

isomer,energy
CC/C(N)=C(/CC)PC,0
CC/C(=P\C)C(N)CC,7 ± 1
CCC(PC)C1(N)CC1,16 ± 1
C/C=C(\[NH3+])[C-](CC)PC,54 ± 1

isomer,energy
CC1=CCB2C(C)=C21,0
C=C1CCB2C(C)=C21,4 ± 1
C=C1B2CCC(C)=C21,23 ± 1